Lowest calculated barriers found (electronic energies, gas phase; products apart; closed-shell steps only; from a machine-learned potential, ±0.6 kcal/mol)

Start: C[SiH2][C@](C)(O)[C@H](O)CF
1. C[Si@H]1O[C@]1(C)[C@H](O)CF.[H][H]; barrier 64.2 kcal/mol, energy change 19.1 kcal/mol
2. C=C([SiH2]C)C(O)CF.O; barrier 67.5 kcal/mol, energy change 11.1 kcal/mol
3. C=C(O)C(C)(O)[SiH2]C.F; barrier 68.2 kcal/mol, energy change 8.7 kcal/mol
4. C[SiH2]/C(C)=C(\O)CF.O; barrier 70.6 kcal/mol, energy change 8.6 kcal/mol
5. C[SiH2]C(C)(O)/C=C/F.O; barrier 71.3 kcal/mol, energy change 15.1 kcal/mol
6. C.C[SiH2]C(=O)C(O)CF; barrier 91.1 kcal/mol, energy change 11.3 kcal/mol
7. CF.C[SiH2]C(C)(O)C=O; barrier 105.8 kcal/mol, energy change 14.2 kcal/mol

* * *

Start: CC/C=C1\COC(O)S1
1. CCCC(=S)COC=O; barrier 42.8 kcal/mol, energy change -6.5 kcal/mol
2. CC/C=C(\CO)SC=O; barrier 44.5 kcal/mol, energy change 0.2 kcal/mol